Computed reactant, transition state and product (gas phase, no zero-point energy; ±0.02 eV)

C=NC(/C=C/Cl)CC → C#N.CC/C=C/CCl (loss of hydrogen cyanide)

Reactant (Å):
C -0.369 1.018 2.059
N -0.997 0.882 0.966
C -0.248 0.621 -0.268
C 1.179 0.197 -0.077
C 2.198 0.915 -0.533
Cl 3.846 0.423 -0.357
C -1.042 -0.398 -1.093
C -1.163 -1.764 -0.432
H -0.942 1.226 2.956
H 0.716 0.947 2.154
H -0.258 1.565 -0.819
H 1.376 -0.733 0.442
H 2.084 1.855 -1.053
H -0.570 -0.492 -2.071
H -2.037 0.021 -1.245
H -1.618 -1.676 0.554
H -0.192 -2.247 -0.319
H -1.786 -2.423 -1.033

Transition state (Å), 1.89 eV above it:
C -0.165 1.398 1.862
N -1.011 0.913 1.146
C -0.152 0.413 -0.704
C 1.104 0.040 -0.276
C 1.919 1.022 0.308
Cl 3.456 0.555 0.993
C -1.183 -0.545 -1.221
C -1.105 -1.937 -0.615
H -0.209 1.859 2.838
H 1.057 1.338 1.382
H -0.286 1.444 -1.007
H 1.317 -0.995 -0.046
H 1.957 2.017 -0.120
H -1.086 -0.601 -2.308
H -2.162 -0.110 -1.018
H -1.166 -1.881 0.471
H -0.178 -2.442 -0.881
H -1.928 -2.553 -0.971

Product (Å), at -0.10 eV:
C -2.048 0.963 1.761
N -3.036 0.637 1.264
C 0.226 0.442 -0.796
C 1.153 0.213 0.138
C 2.177 1.224 0.510
Cl 3.830 0.651 0.092
C -0.837 -0.515 -1.238
C -0.821 -1.863 -0.537
H -1.128 1.261 2.209
H 2.206 1.414 1.580
H 0.232 1.407 -1.296
H 1.202 -0.739 0.652
H 2.027 2.158 -0.022
H -0.734 -0.655 -2.317
H -1.810 -0.038 -1.095
H -0.994 -1.750 0.533
H 0.134 -2.368 -0.676
H -1.604 -2.506 -0.932

Changing bonds at start, saddle and product (Å; atoms numbered as listed): C1–H10 1.09, 1.31, 4.28; N2–C3 1.47, 2.10, 3.86; C5–H10 3.07, 1.41, 1.09